Computed reactions, easiest found (gas phase, electronic energies; relative to separate molecules; ±0.7 kcal/mol)

CC#CCCl.O=P(O)(O)O

| product | reaction energy (kcal/mol) | barrier (kcal/mol) | kind |
|---|---|---|---|
| C/C=C(\CCl)OP(=O)(O)O | -27.2 | 27.1 | addition |
| CC(=C=CCl)P(O)(O)(O)O | 22.9 | 49.0 | addition |
| C/C(=C(/O)CCl)P(=O)(O)O | -21.0 | 55.7 |  |
| CC(=C=CCl)O[PH](O)(O)O | 40.0 | 74.9 | addition |

C1=CCC=C1.OCCl

| product | reaction energy (kcal/mol) | barrier (kcal/mol) | kind |
|---|---|---|---|
| ClCOC1C=CCC1 | -12.8 | 44.0 | addition |
| O[C@@H](Cl)[C@@H]1C=CCC1 | -23.5 | 51.7 | addition |
| ClCOC1CC=CC1 | -12.8 | 52.7 | addition |
| O[C@@H](Cl)[C@H]1C=CCC1 | -24.0 | 53.4 | addition |